Easiest calculated reactions found for O=CCCO, by partner (gas phase, electronic energies; relative to separate molecules; machine-learned potential, ±0.5 kcal/mol)

- formic acid → O=COC(O)CCO (barrier 12 kcal/mol, reaction energy -13 kcal/mol)
- hydrogen fluoride → OCCC(O)F (barrier 35 kcal/mol, reaction energy -11 kcal/mol)
- methylenetrimethylphosphorane → CP(C)(C)(C)O/C=C\CO (barrier 11 kcal/mol, reaction energy -16 kcal/mol)
- isoprene → CC1=CCC(CCO)OC1 (barrier 30 kcal/mol, reaction energy -25 kcal/mol)
- vinyl alcohol → C=COC(O)CCO (barrier 39 kcal/mol, reaction energy -10 kcal/mol)
- cyclopentadiene → OCC[C@@H]1O[C@H]2C=C[C@@H]1C2 (barrier 26 kcal/mol, reaction energy -8 kcal/mol)
- ethanol → CCOC(O)CCO (barrier 35 kcal/mol, reaction energy -13 kcal/mol)